Loss of isocyanic acid: 4 computed examples (electronic energies, gas phase; closed-shell steps only; machine-learned potential, ±3 kJ/mol)

(barrier; kJ/mol)
C=CC(O)C(N)=O | C/C=C/O.N=C=O | 229
NC(=O)C(O)/C=C/C(F)F | N=C=O.O/C=C/CC(F)F | 234
NC(=O)C(O)/C=C/S | N=C=O.O/C=C/CS | 244
N=C1OCCC(N=C=O)O1 | N=C1OC=CCO1.N=C=O | 273